Calculated reaction energies (gas phase, electronic energies; reactants and products apart; ±0.6 kcal/mol)

C=CC(=O)CP(C)C.C=[N+](C)[O-]

| product | reaction energy (kcal/mol) | kind |
|---|---|---|
| CN1CC(C(=O)CP(C)C)CO1 | -30 | [3+2] cycloaddition |
| C=CC1(CP(C)C)OCN(C)O1 | -14 | [3+2] cycloaddition |
| C=CC(=O)CP(C)(C)=O.C=NC | -67 | substitution at oxygen |


C#N.C=CC(=O)COC

| product | reaction energy (kcal/mol) | kind |
|---|---|---|
| COCC1=CCN=CO1 | -15 | [4+2] cycloaddition |
| COC/C(O)=C/CC#N | -23 | addition |
| C=C/C(=C\OC)OC=N | -1 | addition |
| O=C1CC/C=N\COC1 | -24 |  |
| N=CC1CCOCC1=O | -30 |  |
| COCC(=O)CCC#N | -30 | addition |
| C=CC(=O)C(C=N)OC | -9 | addition |
| [CH]NCOCC(=O)C=C | 29 | addition |


CO[C@@H]1CC2=N[C@@H](C)[C@H]1CO2

| product | reaction energy (kcal/mol) | kind |
|---|---|---|
| C=CC(CC(=O)/N=C\C)OC | -37 |  |
| CO[C@@H]1C=C=N[C@@H](C)[C@H]1CO | 2 |  |
| CO[C@@H]1C=C2N[C@@H](C)[C@H]1CO2 | 12 | [1,3] hydrogen shift |


CO[C@@H](C)[C@H](C)C(O)O

| product | reaction energy (kcal/mol) | kind |
|---|---|---|
| CO[C@@H](C)[C@H](C)C=O.O | 14 | loss of water |
| C=CC(C)C(O)O.CO | 20 | loss of methanol |
| C/C=C(\C)C(O)O.CO | 20 | loss of methanol |
| COC(C)/C(C)=C\O.O | 16 | loss of water |
| CCC(C)OC.O=CO | 4 | loss of formic acid |
| C.CC=C(O)O.CC=O | 25 |  |